Lowest calculated barriers found (gas phase, no zero-point energy; products apart; machine-learned potential, ±0.4 kcal/mol)

reactant: CSCC(=N)O
product: CSCC(N)=O
barrier: 35.0 kcal/mol
reaction energy: -11.9 kcal/mol

reactant: CSCC(=N)O
product: C=C(N)O.C=S
barrier: 51.7 kcal/mol
reaction energy: +38.2 kcal/mol

reactant: CSCC(=N)O
product: CSC=C=N.O
barrier: 81.6 kcal/mol
reaction energy: +36.0 kcal/mol

reactant: CSCC(=N)O
product: CSC.N=C=O
barrier: 84.4 kcal/mol
reaction energy: +5.4 kcal/mol

reactant: CSCC(=N)O
product: N#CO.[CH2-][SH+]C
barrier: 93.1 kcal/mol
reaction energy: +87.7 kcal/mol

reactant: CSCC(=N)O
product: CSC(=N)CO
barrier: 101.7 kcal/mol
reaction energy: +11.2 kcal/mol